[1,4] hydrogen shift: 6 computed examples (gas phase, electronic energies; closed-shell steps only)

barrier, reaction energy in eV
COC(N)C1=C([C]N)C1 | CO[C@@H](N)[C@@H]1CC1=C=N | 1.98 ± 0.03 | -1.67 ± 0.03
COC(N)C1=C([C]N)C1 | CO[C@@H](N)[C@H]1CC1=C=N | 1.93 ± 0.03 | -1.65 ± 0.03
C=C(OCC)B(C)O | C=[B-](O)/C(C)=[O+]\CC | 3.01 ± 0.03 | 1.75 ± 0.02
CNC(=C=S)C#CN(C)N | CN/C(C#[S+])=C/[C]N(C)[NH-] | 2.43 ± 0.03 | 0.59 ± 0.03
C=C(OC)C1=CSC1Br | CO/C(C)=C1\C=[S+][C-]1Br | 3.21 ± 0.03 | 1.37 ± 0.03
CC=C=NC | [CH2-][N+]#CCC | 2.85 ± 0.02 | 0.87 ± 0.02